Computed reactions and their energies (gas phase, electronic energies; relative to separate molecules; ±0.8 kcal/mol)

# C1=C2CN2OC1.C=C(F)/C=N/C
- C=N[C@H](C(=C)F)[C@]12CCON1C2: ΔE -57.4 kcal/mol
- C=N[C@H](C(=C)F)[C@@]12CCON1C2: ΔE -56.3 kcal/mol
- C=C(F)[C@H](NC)[C@@H]1CON2C=C12: ΔE -10.0 kcal/mol